Calculated reactions (gas phase, electronic energies; products apart; closed-shell steps only; machine-learned potential)

reactant: C=[C:1]1[O:2][C:3]2=NCO[CH:4]12
product: C=[C:1]=[CH:4]OCN=[C:3]=[O:2]
bonds: broken C1–O2, C3–C4
barrier: 34.4 ± 0.6 kcal/mol
reaction energy: -23.4 ± 0.6 kcal/mol

reactant: N1=[C:3]2O[C:2](=[CH2:1])C2O[CH2:4]1
product: N1=[CH:4]O[C@H]2[C@@:2]3([CH3:1])O[C@@:3]123
bonds: broken C4–H5; formed C1–H5, C2–C3
barrier: 47.1 ± 0.6 kcal/mol
reaction energy: +19.1 ± 0.6 kcal/mol

reactant: C=[C:1]1OC2=N[CH2:2]O[CH:3]21
product: C=[CH:1]Oc1n[cH:2]o[cH:3]1
bonds: broken C1–C3, C2–H4; formed C1–H4
barrier: 73.3 ± 0.6 kcal/mol
reaction energy: -39.6 ± 0.6 kcal/mol


reactant: CC[N:2](C(C)=[CH2:1])[C:3](CNC)=[CH2:4]
product: CC[N:2]=C(C)[CH3:1].CNC[C:3]#[CH:4]
bonds: broken N2–C3, C4–H5; formed C1–H5
barrier: 70.0 ± 0.8 kcal/mol
reaction energy: +28.2 ± 0.8 kcal/mol

reactant: C=C(C)[N:1](C(=C)CNC)[CH2:2][CH3:3]
product: C=C(C)[NH:1]C(=C)CNC.[CH2:2]=[CH2:3]
bonds: broken N1–C2, C3–H4; formed N1–H4
barrier: 75.1 ± 0.8 kcal/mol
reaction energy: +15.1 ± 0.8 kcal/mol


reactant: CS/C=[C:1](/[CH3:2])[Br:3]
product: CSC=[C:1]=[CH2:2].[BrH:3]
bonds: broken C1–Br3, C2–H4; formed Br3–H4
barrier: 66.7 ± 0.5 kcal/mol
reaction energy: +33.3 ± 0.5 kcal/mol

reactant: CS/[CH:1]=C(\Br)[CH3:2]
product: CS[CH2:1]C(Br)=[CH2:2]
bonds: broken C2–H3; formed C1–H3
barrier: 79.2 ± 0.4 kcal/mol
reaction energy: +4.8 ± 0.4 kcal/mol

reactant: C/[C:2](Br)=C/S[CH3:1]
product: C[CH:2](Br)[CH-][S+]=[CH2:1]
bonds: broken C1–H3; formed C2–H3
barrier: 84.6 ± 2.0 kcal/mol
reaction energy: +30.4 ± 0.4 kcal/mol


reactant: C=C(O)C1=C[O:1][CH:2]1O
product: C=C(O)/C(C=[O:1])=[CH:2]\O
bonds: broken O1–C2
barrier: 14.2 ± 0.3 kcal/mol
reaction energy: -27.9 ± 0.3 kcal/mol

reactant: C=C(O)C1=C[O:1][CH:2]1[OH:3]
product: C=C(O)/C(=C/[OH:1])[CH:2]=[O:3]
bonds: broken O1–C2, O3–H4; formed O1–H4
barrier: 46.0 ± 0.3 kcal/mol
reaction energy: -29.4 ± 0.3 kcal/mol

reactant: OC1OC=C1C(=[CH2:1])[OH:2]
product: OC1OC=C1C([CH3:1])=[O:2]
bonds: broken O2–H3; formed C1–H3
barrier: 55.3 ± 0.3 kcal/mol
reaction energy: -11.2 ± 0.3 kcal/mol